Calculated reactions, lowest barriers found (gas phase, electronic energies; products apart; closed-shell steps only; from a machine-learned potential)

reaction, barrier, reaction energy (kcal/mol)
CC(=O)O/C=C/CC(N)=O >> CC(=O)O/C=C/CC(=N)O  50.4 ± 0.7  13.3 ± 0.7
CC(=O)O/C=C/CC(N)=O >> C=CCOC(C)=O.N=C=O  62.6 ± 0.7  17.9 ± 0.7
CC(=O)O/C=C/CC(N)=O >> CC(=O)OC1CCC(=O)N1  72.5 ± 0.7  -20.0 ± 0.7
CC(=O)O/C=C/CC(N)=O >> CC(=O)O/C=C/C=C(/N)O  72.7 ± 0.7  19.0 ± 0.7
CC(=O)O/C=C/CC(N)=O >> CC(=O)O/C=C/C=C=O.N  79.0 ± 0.7  35.8 ± 0.7
CC(=O)O/C=C/CC(N)=O >> C/C=C/OC(C)=O.N=C=O  85.7 ± 0.7  15.4 ± 0.7
CC(=O)/C=C/Cc1ccc(C#N)cc1 >> CC(=O)/C=C/C=C1/C=CC(C#N)=CC1  93.9 ± 1.0  23.9 ± 1.0
OCCC/C=C/c1ccc(F)cc1 >> Fc1ccc(CC2CCCO2)cc1  54.8 ± 0.9  -9.9 ± 0.9
OCCC/C=C/c1ccc(F)cc1 >> C=CC/C=C/c1ccc(F)cc1.O  71.3 ± 0.9  11.4 ± 0.9
OCCC/C=C/c1ccc(F)cc1 >> C=O.CC/C=C/c1ccc(F)cc1  92.8 ± 0.9  17.9 ± 0.9
OB(O)C/C=C/C1CO1 >> OB(O)CC1C=CCO1  49.3 ± 2.1  -22.5 ± 0.6
OB(O)C/C=C/C1CO1 >> C=C/C=C/COB(O)O  50.7 ± 0.6  -41.7 ± 0.6
OB(O)C/C=C/C1CO1 >> O=CC/C=C/CB(O)O  52.0 ± 2.1  -22.7 ± 0.6
OB(O)C/C=C/C1CO1 >> C=[O+][CH-]/C=C/CB(O)O  59.6 ± 0.7  37.2 ± 0.6
OB(O)C/C=C/C1CO1 >> O=C/C=C\CCB(O)O  64.1 ± 2.1  -23.1 ± 0.6
OB(O)C/C=C/C1CO1 >> CC(=O)/C=C/CB(O)O  64.5 ± 2.1  -29.8 ± 0.6
OB(O)C/C=C/C1CO1 >> OC/C=C/C=C/B(O)O  69.5 ± 0.6  -14.3 ± 0.6
OB(O)C/C=C/C1CO1 >> OB1CC[C@H]([C@H]2CO2)O1  75.6 ± 0.6  -7.7 ± 0.6
OB(O)C/C=C/C1CO1 >> OCC=C=CCB(O)O  75.8 ± 0.6  3.7 ± 0.6
OB(O)C/C=C/C1CO1 >> CO/C=C/C=C/B(O)O  92.4 ± 0.6  -9.1 ± 0.6
COC/C=C\C(N)=O >> CO/C=C/C=C(/N)O  38.7 ± 0.6  16.9 ± 0.6
COC/C=C\C(N)=O >> COC/C=C\C(=N)O  45.5 ± 0.6  12.2 ± 0.6
COC/C=C\C(N)=O >> C=CCC(N)=O.C=O  51.4 ± 0.6  10.0 ± 0.6
COC/C=C\C(N)=O >> C=CC(OC)C(N)=O  68.2 ± 0.6  -0.5 ± 0.6
CN(C)C/C=C/N[N+](=O)[O-] >> CN(C)C/C=C/N=[N+](\[O-])O  36.6 ± 0.7  5.6 ± 0.7
CN(C)C/C=C/N[N+](=O)[O-] >> CN(C)CC(C=N)ON=O  37.6 ± 0.8  -12.7 ± 0.7
CN(C)C/C=C/N[N+](=O)[O-] >> CN(C)CC=C=N.O=NO  62.8 ± 0.7  7.9 ± 0.7
CN(C)C/C=C/N[N+](=O)[O-] >> C#CCN(C)C.N=[N+]([O-])O  70.4 ± 0.7  42.6 ± 0.7
FC(F)/C=C\CCl >> C=CC=C(F)F.Cl  56.4 ± 0.5  16.0 ± 0.5
FC(F)/C=C\CCl >> C=C=CC(F)F.Cl  74.0 ± 0.5  26.3 ± 0.5
FC(F)/C=C\CCl >> F.F/C=C/C=C/Cl  75.8 ± 0.5  14.6 ± 0.5
FC(F)/C=C\CCl >> F.F/C=C\C=C\Cl  81.9 ± 0.5  14.0 ± 0.5
C=CCCC#N >> C=C=NCC=C  53.1 ± 0.4  31.9 ± 0.4
C=CCCC#N >> C[C@H]1C[C@@H]1C#N  73.2 ± 0.4  3.6 ± 0.4
C=CCCC#N >> C=C=C.C=C=N  84.4 ± 0.4  60.9 ± 0.4
C=CCCC#N >> C#N.C=CC=C  86.8 ± 2.0  27.0 ± 0.4
C=CCCC#N >> C=CCC1C=N1  88.3 ± 2.0  44.6 ± 0.4
C=CCCC#N >> C/C=C\CC#N  92.8 ± 2.0  0.0 ± 0.4
C=CCCC#N >> C=CCC=C=N  93.4 ± 0.4  27.3 ± 0.4
C=CCCC#N >> N=C1C=CCC1  96.5 ± 0.4  -4.3 ± 0.4
C=CCCC#N >> [C-]#[N+]C/C=C\C  105.4 ± 0.5  23.1 ± 0.4
C=CCCC#N >> C=C1CCC1=N  106.2 ± 0.5  20.7 ± 0.4
C=CCCC#N >> C=CC1CC1=N  109.7 ± 0.4  38.3 ± 0.4
C=CCCC#N >> N=C1CC=CC1  115.4 ± 2.0  -0.3 ± 0.4